Calculated reactions (gas phase, electronic energies; products apart; ±3 kJ/mol)

C1CC[C@@:2]([OH:3])([Cl:4])[C@@H]([OH:1])C1 → C1CC[C:2](=[O:3])C([OH:1])C1.[ClH:4] (loss of hydrogen chloride): broken O1–H5, C2–Cl4, O3–H6; formed O1–H6, Cl4–H5; activation energy 125 kJ/mol, ΔE 47 kJ/mol

O[C@@]1(Cl)CCC[CH2:3][C@@H:2]1[OH:1] → OC1(Cl)CCC[CH:3]=[CH:2]1.[OH2:1] (loss of water): broken O1–C2, C3–H4; formed O1–H4; activation energy 349 kJ/mol, ΔE 76 kJ/mol

O[C@H]1CCC[CH2:1][C@:2]1(Cl)[OH:3] → OC1CCC[CH:1]=[C:2]1Cl.[OH2:3] (loss of water): broken C1–H4, C2–O3; formed O3–H4; activation energy 356 kJ/mol, ΔE 89 kJ/mol

O[C@H:1]1CCCC[C@:2]1(Cl)[OH:3] → O[C:1]1=[C:2](Cl)CCCC1.[OH2:3] (loss of water): broken C1–H4, C2–O3; formed O3–H4; activation energy 365 kJ/mol, ΔE 62 kJ/mol

O[C@@]1(Cl)CCC[CH2:3][C@@H:2]1[OH:1] → OC(Cl)(CCC[CH3:3])[CH:2]=[O:1] (rearrangement): broken O1–H4, C2–C3; formed C3–H4; activation energy 393 kJ/mol, ΔE 73 kJ/mol